Loss of hydrogen sulfide, calculated reaction energy and barrier (electronic energies, gas phase; products apart; closed-shell steps only; from a machine-learned potential)

(reaction energy, barrier; eV)
CSC1=C(C)O[C@H](C)[C@]1(O)S>>CSC1=C(C)OC(C)C1=O.S  +0.08 ± 0.03  1.54 ± 0.03
CO[C@](O)(S)[C@@H]1CCN1C>>COC(=O)C1CCN1C.S  -0.03 ± 0.03  1.60 ± 0.03
NC(S)(Br)/C(F)=C(\O)CS>>N=C(Br)/C(F)=C(\O)CS.S  +0.74 ± 0.03  1.97 ± 0.03
CC(C)(N)[C@H](N)[C@@](C)(O)S>>CC(=O)C(N)C(C)(C)N.S  +0.35 ± 0.03  2.04 ± 0.03
CC(O)(Br)B(O)S>>CC1(Br)OB1O.S  +1.39 ± 0.02  2.21 ± 0.02
C[C@H]1CC(C)(C)C[C@H]1S>>CC1C=CC(C)(C)C1.S  +0.79 ± 0.03  2.82 ± 0.03
BCC(C)(S)COC>>BCC(=C)COC.S  +0.92 ± 0.02  2.95 ± 0.02
C[C@H](N)C(S)[C@H](C)N>>C/C(N)=C/C(C)N.S  +0.61 ± 0.02  3.17 ± 0.03
C[C@H]1O[C@@H]1[C@H](C)S>>C=C[C@H]1O[C@@H]1C.S  +0.98 ± 0.02  3.21 ± 0.09
CC(C)/C(S)=C/[SiH3]>>CC(C)=C=C[SiH3].S  +1.30 ± 0.02  3.27 ± 0.02